Calculated reaction path (electronic energies, gas phase; machine-learned potential, ±0.6 kcal/mol)

C[SiH2]C1(N)C=CCN1N → C[SiH2]c1cccn1N.N (loss of ammonia)

22
reactant, positions in Å
C -2.3 -1.9 -0.5
Si -1.2 -0.5 -1.2
C 0.0 0.0 0.1
N -0.6 0.5 1.4
C 1.0 -1.0 0.5
C 2.3 -0.5 0.5
C 2.2 0.9 0.2
N 0.9 1.1 -0.4
N 0.3 2.3 -0.3
H -2.9 -1.5 0.4
H -3.0 -2.2 -1.2
H -1.7 -2.7 -0.2
H -0.5 -1.0 -2.4
H -2.1 0.7 -1.5
H -1.4 1.0 1.2
H -0.7 -0.3 2.0
H 0.8 -2.1 0.7
H 3.2 -1.1 0.8
H 2.3 1.5 1.1
H 3.0 1.2 -0.5
H 0.8 2.9 -1.0
H 0.5 2.7 0.6

22
transition state, 48.9 kcal/mol above the reactant
C -2.4 -1.4 -0.1
Si -1.4 -0.3 -1.3
C 0.4 -0.3 -0.6
N -0.6 1.0 1.4
C 1.0 -1.4 0.1
C 2.2 -0.9 0.6
C 2.2 0.6 0.3
N 1.2 0.7 -0.8
N 0.7 2.0 -1.0
H -2.4 -1.1 0.9
H -3.4 -1.5 -0.5
H -1.9 -2.5 -0.2
H -1.4 -0.9 -2.6
H -2.0 1.1 -1.3
H -0.6 0.1 1.9
H -0.3 1.7 2.1
H 0.7 -2.4 0.1
H 2.9 -1.4 1.2
H 1.4 1.0 1.2
H 3.1 1.1 0.3
H 1.4 2.6 -1.0
H 0.0 2.1 -0.2

22
product, -24.4 kcal/mol relative to the reactant
C -2.2 -2.2 -0.7
Si -1.4 -0.6 -1.1
C 0.3 -0.5 -0.4
N -0.1 2.3 1.7
C 0.9 -1.4 0.5
C 2.2 -0.9 0.8
C 2.3 0.4 0.2
N 1.1 0.6 -0.5
N 0.7 1.7 -1.2
H -2.3 -2.3 0.4
H -3.2 -2.3 -1.1
H -1.6 -3.0 -1.1
H -1.3 -0.4 -2.6
H -2.2 0.5 -0.6
H -1.1 2.1 1.5
H -0.0 2.9 2.5
H 0.6 -2.4 0.8
H 3.0 -1.3 1.4
H 0.3 1.4 1.9
H 3.1 1.1 0.2
H 1.5 2.0 -1.8
H 0.6 2.4 -0.4

Bond lengths, start to saddle to product (Å; atoms in order): C3–N4 1.48, 2.60, 3.49; C7–H19 1.10, 1.16, 2.80; N4–H19 3.09, 2.03, 1.01


CC1=CBNC1C → CC1(C)C=[BH-][NH+]=C1 ([1,2] shift of a group)

17
reactant, positions in Å
C -0.5 -2.0 -0.4
C -0.0 -0.8 0.3
C -0.0 -0.6 1.7
B 0.6 0.8 1.9
N 0.9 1.4 0.6
C 0.5 0.4 -0.4
C -0.5 1.0 -1.4
H -0.8 -2.8 0.3
H 0.3 -2.4 -1.1
H -1.4 -1.7 -1.0
H -0.4 -1.3 2.4
H 0.8 1.5 2.9
H 1.2 2.2 0.4
H 1.4 0.1 -1.0
H -0.1 1.9 -1.9
H -0.8 0.3 -2.2
H -1.4 1.3 -0.9

17
transition state, 55.4 kcal/mol above the reactant
C 0.0 -1.8 -0.8
C 0.1 -0.6 0.0
C -0.0 -0.5 1.4
B 0.6 0.8 1.9
N 1.1 1.4 0.6
C 0.8 0.6 -0.4
C -1.2 0.6 -0.8
H -0.9 -2.4 -0.5
H 0.9 -2.4 -0.5
H -0.0 -1.6 -1.8
H -0.5 -1.2 2.0
H 0.8 1.4 2.9
H 1.5 2.3 0.4
H 1.2 0.8 -1.4
H -1.1 0.9 -1.8
H -1.9 -0.2 -0.7
H -1.4 1.4 -0.1

17
product, 36.0 kcal/mol relative to the reactant
C 0.2 -1.6 -0.7
C -0.2 -0.2 -0.1
C -0.2 -0.2 1.4
B 0.7 0.7 1.9
N 1.3 1.3 0.6
C 0.8 0.8 -0.5
C -1.5 0.2 -0.8
H -0.5 -2.3 -0.5
H 1.2 -1.9 -0.3
H 0.3 -1.5 -1.8
H -0.9 -0.9 1.9
H 1.1 1.1 2.9
H 2.0 2.0 0.5
H 1.1 1.1 -1.5
H -1.5 0.2 -1.8
H -2.3 -0.5 -0.5
H -1.8 1.2 -0.4

Changing bonds at start, saddle and product (Å; atoms numbered as listed): C6–C7 1.52, 2.01, 2.46; C2–C7 2.53, 1.89, 1.54